Calculated barriers (gas phase, electronic energies; closed-shell steps only)

From CN(C)C(N)C(=O)NCN

| product | barrier (kcal/mol) | kind |
|---|---|---|
| C=N.CN(C)C(N)C(=N)O | 42.4 ± 0.7 |  |
| CNC.N=CC(=O)NCN | 47.8 ± 0.7 | loss of dimethylamine |
| CN(C)C(N)/C(O)=N/CN | 50.2 ± 0.7 |  |
| CN(C)C(N)C1(O)NCN1 | 72.1 ± 0.7 |  |


From CN(C)CNC(=O)C(N)S(C)(=O)=O

| product | barrier (kcal/mol) | kind |
|---|---|---|
| CN(C)CNC(=O)C=N.CS(=O)O | 38.1 ± 0.9 |  |
| CN(C)CN[C@@]1(O)N[C@H]1S(C)(=O)=O | 62.9 ± 0.9 |  |
| C[NH2+]C(C(=O)NCN(C)C)S(=O)[O-] | 67.1 ± 0.9 | [1,3] shift of a group |
| CN(C)CN=C=O.CS(=O)(=O)CN | 92.2 ± 1.0 |  |


From NC(Br)C(=O)NCC(=O)O

| product | barrier (kcal/mol) | kind |
|---|---|---|
| Br.N=CC(=O)NCC(=O)O | 24.3 ± 0.7 | loss of hydrogen bromide |
| NC(Br)C1=NCC(O)(O)O1 | 43.8 ± 0.7 |  |
| CNC(=O)C(N)Br.O=C=O | 79.4 ± 0.7 | loss of carbon dioxide |
| NCBr.O=C=NCC(=O)O | 87.2 ± 0.7 |  |


From CS(=O)C(N)C(=O)NCC(N)=O

| product | barrier (kcal/mol) | kind |
|---|---|---|
| C[S+](O)C(N)/C([O-])=N/CC(N)=O | 31.3 ± 0.8 | [1,5] hydrogen shift |
| C[S+](O)/C(N)=C(/[O-])NCC(N)=O | 46.7 ± 0.8 | [1,3] hydrogen shift |
| C[S+](O)[CH-]N.NC(=O)CN=C=O | 64.4 ± 0.8 |  |
| C[S+]1OC(N)(O)CNC([O-])=C1N | 75.4 ± 0.8 |  |


From C=CCC(N)C(=O)NCS(C)(=O)=O

| product | barrier (kcal/mol) | kind |
|---|---|---|
| C=CCC(N)C(=O)NCS(=C)(=O)O | 64.6 ± 0.9 | [1,3] hydrogen shift |
| C=CCCN.CS(=O)(=O)CN=C=O | 96.2 ± 0.9 |  |


From N#Cc1ccc(CNC(=O)CN)cc1

| product | barrier (kcal/mol) | kind |
|---|---|---|
| N#CC1=C[C@@H]2C3=C[C@H]1O[C@@]2(CN)NC3 | 84.7 ± 1.0 |  |
| N#CC1=CCC2(C=C1)CN=C(CN)O2 | 87.0 ± 1.0 |  |
| CN.N#Cc1ccc(CN=C=O)cc1 | 106.8 ± 1.0 | loss of methylamine |


From CNC(=O)C(N)C1CCC1

| product | barrier (kcal/mol) | kind |
|---|---|---|
| C=C.C=CC(N)C(=O)NC | 69.1 ± 2.1 | retro-[2+2] cycloaddition |
| CNC(=O)C=C1CCC1.N | 78.8 ± 0.7 | loss of ammonia |
| CN=C=O.NCC1CCC1 | 88.9 ± 0.7 |  |
| C=N.NC([C]O)C1CCC1 | 107.9 ± 0.7 |  |


From C[Si](C)(C)C(N)C(=O)NCS(C)(=O)=O

| product | barrier (kcal/mol) | kind |
|---|---|---|
| C=S(=O)(O)CNC(=O)C(N)[Si](C)(C)C | 67.2 ± 1.0 | [1,3] hydrogen shift |